[1,3] hydrogen shift: 15 computed examples (gas phase, no zero-point energy; closed-shell steps only)

barrier in kJ/mol
CC(C)CC(S)=C=N → CC(C)CC(=S)C=N: 213 ± 9
CSCC(F)C(=O)N[SiH3] → CSC/C(F)=C(\O)N[SiH3]: 292 ± 3
ON=C=C1C=CC1 → O/N=C/C1=CC=C1: 319 ± 2
C/C=C(/P)ONC → CCC(=P)ONC: 259 ± 2
CC(=O)CC[O-] → CC([O-])CC=O: 115 ± 1
CC(P)C1=[S+][BH2-]1 → CC(P)C1=[BH-][SH+]1: 215 ± 9
C[C@@H]1[C@@H](C)N[C@]2(S)CCO[C@@H]12 → C[C@@H]1[C@@H](C)[NH2+][C@]2([S-])CCO[C@@H]12: 124 ± 3
CNCC(=O)CON → CNC/C(O)=C\ON: 283 ± 2
CN[C@@H](O)O[C@@H](Cl)C(N)=S → CN[C@@H](O)O[C@@H](Cl)C(=N)S: 186 ± 3
O=C1C=C(Br)CC1Br → OC1=C=C(Br)CC1Br: 327 ± 2
O=NCB1CCCO1 → O/N=C\B1CCCO1: 202 ± 2
[O-]CCCl → OC[CH-]Cl: 150 ± 1
C=C(O)C#CNC(=S)CC → CCC(=S)NC#CC(C)=O: 242 ± 3
CCC(=N)P → C/C=C(/[NH-])[PH3+]: 357 ± 1
CC1=CCC1(Cl)C(=O)S → CC1=CCC1(Cl)C(O)=S: 137 ± 3